Isomers, calculated energies in kcal/mol (gas phase, electronic energies; best shapes found)

isomer,energy
NC(=O)C#CBr,0.0
[O-]/[NH+]=C/C#CBr,58.0 ± 0.4
BrC1=C=CNO1,62.6 ± 0.4
BrC#CC1NO1,70.5 ± 0.4
BrC1=[C-]C2O[NH+]12,135.8 ± 0.4

isomer,energy
CC(Br)(C=O)C(=O)S,0.0
CC(Br)C(=S)OC=O,4.1 ± 0.6
C/C(Br)=C(\S)OC=O,7.9 ± 0.6

isomer,energy
N[C@@H](O)[C@H]1CCNC1=O,0.0
NCC[C@@H]1C(=O)O[C@H]1N,18.9 ± 0.6
NCC[C@@H]1C(=O)N[C@H]1O,22.6 ± 0.6
NCCC(=C=O)C(N)O,37.6 ± 0.6

isomer,energy
CC1(C)CCN(N)C1,0.0
CN1CCC(C)(C)N1,2.0 ± 0.6
C=C(C)CCN(C)N,18.1 ± 0.6

isomer,energy
OC1CC(F)=NN1,0.0
C=C(F)NNC=O,6.2 ± 0.5
N/N=C(/F)CC=O,8.1 ± 0.5
C=C(F)[N-]/[NH+]=C\O,28.5 ± 0.5
OC1C=C(F)[N-][NH2+]1,31.6 ± 0.5
C=C(F)[N-]/[NH+]=C/O,39.8 ± 0.5

isomer,energy
CCC(N)C(=O)C(=S)NO,0.0
CCC(N)C(=O)/C(S)=N\O,10.0 ± 0.7
CC[C@@H](N)C(=O)[C@H](S)N=O,26.2 ± 0.7

isomer,energy
CCC#C/N=C(C)\C=C/CC,0.0
CCC=C=NC(C)=C=CCC,7.7 ± 0.8
CC/C=C1\[C-](C)[N+]#CC1CC,27.1 ± 2.2

isomer,energy
CCC(C)(F)CNS,0.0
CC(C)(CF)CNS,5.2 ± 0.6
CCC(C)(CF)NS,5.3 ± 0.6
CC(C)(CF)C[NH2+][S-],14.3 ± 0.6

isomer,energy
C=CC(F)/C(C)=C(\C)C=S,0.0
C=C(C=S)C(=C)C(C)CF,0.5 ± 0.7
C=C(C=S)[C@]1(C)[C@H](C)[C@@H]1F,7.4 ± 0.7

isomer,energy
OC1CCCNO1,0.0
O=CCCCNO,9.9 ± 0.5
[O-][NH+]1CCCC1O,18.1 ± 0.5